Computed activation energies (gas phase, electronic energies; ±0.02 eV)

reaction, barrier (eV)
[O-]CCC[C@H](Cl)[C@H]1CO1 -> C1CO[C@@H]([C@H]2CO2)C1.[Cl-] | 0.22
[O-]CCC[C@H](Cl)[C@H]1CO1 -> OCCC[C-](Cl)C1CO1 | 0.39
[O-]CCC[C@H](Cl)[C@H]1CO1 -> OCCCC(Cl)[C-]1CO1 | 0.44
[O-]CCC[C@H](Cl)[C@H]1CO1 -> [O-]C[C@@H]1OCCC[C@@H]1Cl | 0.49
[O-]CCC[C@H](Cl)[C@H]1CO1 -> OCC/C=C/C1CO1.[Cl-] | 0.55
[O-]CCC[C@H](Cl)[C@H]1CO1 -> [CH2-]O[C@H]1OCCC[C@@H]1Cl | 1.70
[O-]CCC[C@H](Cl)[C@H]1CO1 -> C1=C\OCOCCC/1.[Cl-] | 2.90
[O-]CCCC(F)Cl -> FC1CCCO1.[Cl-] | 0.41
[O-]CCCC(F)Cl -> OCCC[C-](F)Cl | 0.43
[O-]CCCC(F)Cl -> OCC/C=C\F.[Cl-] | 0.63
[O-]CCCC(F)Cl -> OCC[CH-]C(F)Cl | 0.68
[O-]CCCC(F)Cl -> OCC/C=C/F.[Cl-] | 0.88
[O-]CCCC(F)Cl -> ClC1CCCO1.[F-] | 0.92
[O-]CCCC(F)Cl -> OC[CH-]CC(F)Cl | 1.76
[O-]CCCC(F)Cl -> O[CH-]CCC(F)Cl | 2.74